Loss of formaldehyde: 15 computed examples (gas phase, electronic energies; reactants and products apart; closed-shell steps only; machine-learned potential)

(reaction energy, barrier; eV)
- CC(=O)O.COCOCO → C=O.CC(=O)O.COCO: 0.72 ± 0.02, 0.57 ± 0.02
- CC#CNOC → C=O.CC=C=N: -1.61 ± 0.02, 1.08 ± 0.02
- C/C(=C/C(S)CCl)NCO → C=O.CC(=N)CC(S)CCl: 0.61 ± 0.03, 2.05 ± 0.03
- C/C(=C/C(S)CCl)NCO → C/C(N)=C/C(S)CCl.C=O: 0.69 ± 0.03, 2.07 ± 0.03
- COC(C=O)/C=C/[SiH3] → C=O.O=C/C=C/C[SiH3]: 0.17 ± 0.02, 2.08 ± 0.02
- COC/C=C\C(C=O)SC → C=CCC(C=O)SC.C=O: 0.36 ± 0.03, 2.15 ± 0.03
- COCOCCl → C=O.COCCl: 0.71 ± 0.02, 2.50 ± 0.02
- CC(=O)C(C=O)/C=C\C1CCC1 → C=O.CC(=O)/C=C\C=C1CCC1: 1.00 ± 0.02, 2.66 ± 0.02
- NC(=O)COCOCOc1ccccc1 → C=O.NC(=O)COCC1C=CC(=O)C=C1: 1.22 ± 0.05, 3.17 ± 0.05
- CC(=O)CCOCOCP(C)C → C=O.CC(=O)CCOCP(C)C: 0.67 ± 0.04, 3.35 ± 0.04
- COCOCC#N → C=O.COCC#N: 0.73 ± 0.02, 3.48 ± 0.02
- COC(=O)/C=C/C(C=O)CCO → C=O.COC(=O)/C=C/C(C)C=O: 0.82 ± 0.02, 4.15 ± 0.02
- NNC(CO)OCCBr → C=O.NNCOCCBr: 1.09 ± 0.03, 4.43 ± 0.03
- N#CCOCOCOC(F)(F)F → C=O.N#CCOCOC(F)(F)F: 0.74 ± 0.04, 4.50 ± 0.04
- CCC/C(C)=C(\N)CO → C=O.CCC/C(C)=C\N: 0.88 ± 0.03, 4.55 ± 0.03